Calculated reactions, lowest barriers found (gas phase, no zero-point energy; products apart; closed-shell steps only; from a machine-learned potential, ±4 kJ/mol)

From CS/C=C/C(O)c1ccncc1

| product | reaction energy (kJ/mol) | barrier (kJ/mol) | kind |
|---|---|---|---|
| CSC1=C[C@@H](O)C2=CCN=C[C@H]12 | 69 | 330 |  |

* * *

From Nc1ccc(/C=C/C(O)Cl)cc1

| product | reaction energy (kJ/mol) | barrier (kJ/mol) | kind |
|---|---|---|---|
| Cl.Nc1ccc(/C=C/C=O)cc1 | 22 | 89 | loss of hydrogen chloride |
| N=C1C=CC(/C=C/C(O)Cl)=CC1 | 116 | 340 | hydrogen shift |
| NC1=CC/C(=C\C=C(/O)Cl)C=C1 | 112 | 366 | [1,5] hydrogen shift |